Isomers, calculated energies in kcal/mol (gas phase, no zero-point energy; best shapes found; machine-learned potential)

C=C1[C@H](C)CO[C@H]1N < C[C@H]1COC[C@@H]1C=N < C=C(C=N)C(C)CO
0.0, 2.6 ± 0.6, 6.2 ± 0.6

---

O=C1CN=C(F)C1=O < O=C1C(O)=CN=C1F < O=C1C=NC(F)=C1O < O=C=C/N=C(/F)C=O < O=C1C=[NH+]C(F)=C1[O-] < O=C=C(F)/N=C\C=O
0.0, 8.4 ± 0.6, 10.9 ± 0.6, 17.4 ± 0.6, 31.5 ± 2.1, 32.3 ± 0.6

---

C=N/C(C)=N\C(F)F < FC(F)NC1=NCC1 < C=NC(=C)NC(F)F < C=C([N-]CF)/[NH+]=C/F
0.0, 1.9 ± 0.6, 5.3 ± 0.6, 46.0 ± 0.6

---

OC1NCPS1 < O/C=N\CPS < C=NC(O)PS
0.0, 8.8 ± 0.4, 17.1 ± 0.4